Loss of methanethiol, calculated (gas phase, no zero-point energy; products apart; closed-shell steps only; from a machine-learned potential, ±3 kJ/mol)

(reaction energy, barrier; kJ/mol)
CSC(C)(N)CO → C=C(N)CO.CS: +96, 201
CSC(C)(N)CO → CC(=N)CO.CS: +72, 214
CSN(O)CN → CS.NCN=O: +82, 224
CCC(C)C(C)(C)SC → C=C(C)C(C)CC.CS: +86, 283
COC(F)(S)N(C)C[SiH2]Cl → CN(C[SiH2]Cl)C(=O)F.CS: -71, 308
CCOC(F)(C=N)SC → CCOC(F)=C=N.CS: +189, 330
CS[C@@]1(C)C[C@H]1C(=O)Br → C=C1CC1C(=O)Br.CS: +145, 353
CS[C@@]1(C)C[C@H]1C(=O)Br → CC1=CC1C(=O)Br.CS: +172, 356